Calculated relative energies of isomers, kcal/mol (electronic energies, gas phase; best shapes found)

N/C=C1/CB(N)C/C1=C/O < CB(N)CC(=C=CN)C=O < CB(N)C/C(C#CN)=C/O < CB(N)CC(=C=C=N)CO < C=[B-](N)CC(=C=CN)C=[OH+]
0.0, 17.7 ± 0.7, 26.3 ± 0.7, 34.2 ± 0.7, 81.1 ± 2.1

CCC1(C(=O)S)CCCC1 < CCC1(C(O)=S)CCCC1 < C=CCC/C(CC)=C(/O)S
0.0, 3.3 ± 0.7, 34.4 ± 0.7

C[C@H]1C[C@@](C)(F)[C@@H](C#N)S1 < CC[C@@H]1S[C@H](C#N)[C@]1(C)F < C[C@H]1C[C@@](C)(F)[C@@]1(S)C#N < C/C=C/[C@@](C)(F)[C@H](S)C#N < C/C=C/[C@@](C)(F)[C@@H]1SC1=N
0.0, 13.5 ± 0.7, 18.1 ± 0.7, 19.5 ± 0.7, 37.1 ± 0.7

C=NPCC(O)(O)CF < CN1OC(O)(CF)CP1 < CN(O)PCC(=O)CF < CN(O)P/C=C(\O)CF
0.0, 26.4 ± 0.6, 34.1 ± 0.6, 40.8 ± 0.6